Calculated barriers (electronic energies, gas phase; closed-shell steps only; machine-learned potential, ±0.6 kcal/mol)

# CCC1=C(Cl)C[SiH2]C1

| product | barrier (kcal/mol) | kind |
|---|---|---|
| C=C=C(CC)C[SiH2]Cl | 75.7 |  |
| C=C(Cl)/C(=C\[SiH3])CC | 83.0 |  |
| ClC1C[SiH2]CC12CC2 | 107.3 |  |


# CCCN(CC)NN=S

| product | barrier (kcal/mol) | kind |
|---|---|---|
| CCCN(CC)/N=N/S | 24.5 | [1,3] hydrogen shift |
| CC/C=N\CC.N=NS | 39.5 |  |
| CC/C=N/CC.N=NS | 41.5 |  |
| C/C=N/CCC.N=NS | 41.8 |  |
| C/C=N\CCC.N=NS | 44.3 |  |
| CCCN1CCN(S)N1 | 80.4 |  |


# C[BH2-]O/C(C)=[O+]\CCCl

| product | barrier (kcal/mol) | kind |
|---|---|---|
| BOC(C)(C)OCCCl | 32.7 | [1,3] shift of a group |
| C=C/[O+]=C(/C)O[BH2-]C.Cl | 69.0 | loss of hydrogen chloride |